Computed activation energies (electronic energies, gas phase; closed-shell steps only; ±0.6 kcal/mol)

C[C@H]1CN[C@@H](C)[C@@]1(C)F
- C=C1[C@@H](C)CN[C@H]1C.F: barrier 58.0 kcal/mol
- CC1=C(C)C(C)NC1.F: barrier 72.0 kcal/mol
- C=N[C@@H](C)[C@@](C)(F)CC: barrier 111.8 kcal/mol
- C=C(F)C(C)NCCC: barrier 114.0 kcal/mol

* * *

CN1CS/C(=N\SN)C1
- CN(C=S)C/C=N\SN: barrier 78.4 kcal/mol